Calculated reaction energies (gas phase, electronic energies; relative to separate molecules; closed-shell steps only; from a machine-learned potential, ±3 kJ/mol)

reaction, reaction energy (kJ/mol)
COc1ccc(CS(=O)(=O)Cl)cc1 >> COc1ccc(C=S(=O)(O)Cl)cc1  +189
N[Si@@H]1[C@@H]2C[C@@H]21.SPC1=CC1 >> N[Si@@H]1CC=C(S)P[C@@H]2C[C@@H]21  -341
CC(=C=CS)C(C)=C=NO >> CC(/C=N/O)=C(\C)C1=CS1  -8
CC(=C=CS)C(C)=C=NO >> CC(=C=NO)/C(C)=C\C=S  -62
CC(=C=CS)C(C)=C=NO >> CC(=C=NO)/C(C)=C/C=S  -74
C=C1[C@@H]2[C@H](CC)[C@@]12Cl >> C=C1CC(CC)=C1Cl  -129
C=C1[C@@H]2[C@H](CC)[C@@]12Cl >> C=C1C=C1C(Cl)CC  +3
C=C1[C@@H]2[C@H](CC)[C@@]12Cl >> C#C[C@@]1(Cl)C[C@@H]1CC  -44
C=C1[C@@H]2[C@H](CC)[C@@]12Cl >> CCC1=C(Cl)C(C)=C1  +9